Calculated reactions and barriers (gas phase, no zero-point energy; reactants and products apart; machine-learned potential, ±3 kJ/mol)

OC#CC[CH:1]=[S:2].SC(Br)[CH:4]=C=[NH:3]>>OC#CC[C@@H:1]([SH:2])[C@@H:4](C#[N:3])[C@H](S)Br
broken N3-H5; formed C1-C4, S2-H5
reaction energy -195 kJ/mol, barrier 56 kJ/mol

O[C:1]#[C:2]CC=S.SC(Br)[CH:4]=C=[NH:3]>>O/[CH:1]=[C:2](\CC=S)[C@@H:4](C#[N:3])[C@H](S)Br
broken N3-H5; formed C1-H5, C2-C4
reaction energy -298 kJ/mol, barrier 98 kJ/mol

N=[C:3]=C[CH:4](S)Br.OC#CC[CH:1]=[S:2]>>N=[C:3](/C=[C:4](\S)Br)[CH:1](CC#CO)[SH:2]
broken C4-H5; formed C1-C3, S2-H5
reaction energy -162 kJ/mol, barrier 99 kJ/mol

N=[C:3]=[CH:4]C(S)Br.S=CC[C:2]#C[OH:1]>>N=[CH:3][C@@H:4]([C@H](S)Br)[C:2](=C=[O:1])CC=S
broken O1-H5; formed C2-C4, H5-C3
reaction energy -244 kJ/mol, barrier 141 kJ/mol

C/[CH:2]=N\C(O)=C(\N)[BH2:1]>>C[CH:2]1N=C(O)C(=[NH2+])[BH2-:1]1
formed B1-C2
reaction energy -42 kJ/mol, barrier 53 kJ/mol

B/[C:1](N)=C(O)\N=C/[CH3:2]>>B[CH:1](N)/C(O)=N\C=[CH2:2]
broken C2-H3; formed C1-H3
reaction energy 43 kJ/mol, barrier 176 kJ/mol

N/C(=C(O)/N=[CH:2]\[CH3:3])[BH2:1]>>[NH2+]=C1C(O)=N[CH2:2][CH2:3][BH2-:1]1
broken C3-H4; formed B1-C3, C2-H4
reaction energy -48 kJ/mol, barrier 321 kJ/mol

CS/C(S)=C\[SH:1].F[C:2]12C=[C:3]1C2>>CS/C(S)=C\[S:1][CH:3]1C=[C:2](F)C1
broken S1-H4, C2-C3; formed S1-C3, H4-C3
reaction energy -274 kJ/mol, barrier 33 kJ/mol

CS/C(S)=[CH:1]\S.F[C:2]12C=[C:3]1C2>>CS/C(S)=[C:1](\S)[CH:3]1C=[C:2](F)C1
broken C1-H4, C2-C3; formed C1-C3, H4-C3
reaction energy -287 kJ/mol, barrier 109 kJ/mol

CS/[C:1](S)=[CH:2]\S.FC12C(=[CH:3]1)[CH2:4]2>>CS[C@:1](S)([CH2:2]S)[C@@H:3]1C2=[CH:4][C@]21F
broken C4-H5; formed C1-C3, C2-H5
reaction energy -68 kJ/mol, barrier 116 kJ/mol

C[C:2]1=[C:3](Cl)PN1.NC([SiH3])C[OH:1]>>C[C@:2]1([O:1]C[C@H](N)[SiH3])NP[C@@H:3]1Cl
broken O1-H4; formed O1-C2, H4-C3
reaction energy -79 kJ/mol, barrier 167 kJ/mol

Cl[C@@H]1C[C@H]1[N:4]=[CH2:3].SC1C[CH2:2]C=[CH:1]1>>S[C@H]1C[CH:2]=C[C@@H:1]1[CH2:3][NH:4][C@@H]1C[C@H]1Cl
broken C2-H5; formed C1-C3, H5-N4
reaction energy -74 kJ/mol, barrier 141 kJ/mol

Cl[C@@H]1C[C@H:4]1N=[CH2:3].SC1CC[CH:2]=[CH:1]1>>S[C@H]1CC[CH2:2][C@@H:1]1[CH2:3]/N=[C:4]1/C[C@H]1Cl
broken C4-H5; formed C1-C3, C2-H5
reaction energy -53 kJ/mol, barrier 146 kJ/mol

Cl[C@@H]1C[C@H:4]1N=[CH2:3].SC1CC[CH:2]=[CH:1]1>>S[C@H]1CC[C@H:2]([CH2:3]/N=[C:4]2/C[C@H]2Cl)[CH2:1]1
broken C4-H5; formed C1-H5, C2-C3
reaction energy -50 kJ/mol, barrier 164 kJ/mol

C1=CC([SH:1])CC1.Cl[C@@H]1C[C@H]1[N:3]=[CH2:2]>>Cl[C@@H]1C[C@H]1[N:3]([S:1][C@@H]1C=CCC1)[CH3:2]
broken S1-H4; formed S1-N3, H4-C2
reaction energy -39 kJ/mol, barrier 325 kJ/mol

COC([S:3][CH2:2][NH:1]C)=[O:4]>>COC(=[S:3])[OH:4].C[N:1]=[CH2:2]
broken N1-H5, C2-S3; formed O4-H5
reaction energy 118 kJ/mol, barrier 107 kJ/mol

CO[C:4](=O)[S:3][CH2:2][NH:1]C>>CO[C:4](=O)[NH:1]C.[CH2:2]=[S:3]
broken N1-C2, S3-C4; formed N1-C4
reaction energy 70 kJ/mol, barrier 152 kJ/mol

COC(=O)[S:3][CH2:2][NH:1]C>>COC(=O)[SH:3].C[N:1]=[CH2:2]
broken N1-H4, C2-S3; formed S3-H4
reaction energy 96 kJ/mol, barrier 153 kJ/mol

C[NH:1]CS[C:2](=O)[O:3]C>>C[N:1]1CS[C:2]1=O.C[OH:3]
broken N1-H4, C2-O3; formed N1-C2, O3-H4
reaction energy 73 kJ/mol, barrier 248 kJ/mol

CO[C:3](=O)[S:2]CN[CH3:1]>>C([NH+]=[CH2:1])[S-:2].CO[CH:3]=O
broken C1-H4, S2-C3; formed C3-H4
reaction energy 226 kJ/mol, barrier 283 kJ/mol

CO[C:2](SCN[CH3:1])=[O:3]>>CO[C:2]1([OH:3])SCN[CH2:1]1
broken C1-H4; formed C1-C2, O3-H4
reaction energy 50 kJ/mol, barrier 391 kJ/mol